Lowest calculated barriers found (gas phase, no zero-point energy; reactants and products apart)

From C=CC(S)(CN=O)N(C)N
- C=CC1(N(C)N)C[NH+]([O-])S1: activation energy 28.0 ± 0.7 kcal/mol, ΔE = 11.3 ± 0.7 kcal/mol
- C/C=C(/S)CN=O.CN=N: activation energy 46.0 ± 0.7 kcal/mol, ΔE = 9.9 ± 0.7 kcal/mol
- C/C=C(\S)CN=O.C=NN: activation energy 47.2 ± 0.7 kcal/mol, ΔE = 6.0 ± 0.7 kcal/mol
- C/C=C(/S)CN=O.C=NN: activation energy 47.7 ± 0.7 kcal/mol, ΔE = 7.7 ± 0.7 kcal/mol

From C1NC2=C1CS2.C=C=C1CC1Cl
- C#C[C@]1([C@]23NC[C@H]2CS3)C[C@H]1Cl: activation energy 13.0 ± 0.8 kcal/mol, ΔE = -72.0 ± 0.8 kcal/mol  (addition)

From C=C(/C=C\S)OC(C)C
- C/C(=C\C=S)OC(C)C: activation energy 20.9 ± 0.6 kcal/mol, ΔE = -7.5 ± 0.6 kcal/mol  ([1,5] hydrogen shift)
- C=C=CC=S.CC(C)O: activation energy 40.0 ± 0.6 kcal/mol, ΔE = 30.1 ± 0.6 kcal/mol
- CC(C)OC1=CC(S)C1: activation energy 49.4 ± 0.7 kcal/mol, ΔE = 7.3 ± 0.6 kcal/mol  (ring closure (ring of 4))
- CC(C)O[C@H]1C[C@@H]1C=S: activation energy 59.2 ± 2.2 kcal/mol, ΔE = 11.1 ± 0.6 kcal/mol
- C=C1O[C@H](C)C[C@@H]1CS: activation energy 94.4 ± 0.7 kcal/mol, ΔE = -15.8 ± 0.6 kcal/mol

From C[C@@H]1CC[C@@](C)(Cl)CC1
- C=C1CCC(C)CC1.Cl: activation energy 52.8 ± 0.7 kcal/mol, ΔE = 21.3 ± 0.6 kcal/mol  (loss of hydrogen chloride)
- C=C(Cl)CCC(C)CC: activation energy 121.4 ± 0.6 kcal/mol, ΔE = 25.4 ± 0.6 kcal/mol